Lowest calculated barriers found (electronic energies, gas phase; reactants and products apart; closed-shell steps only)

Start: C=C(C)NCC1CC12CC2
  C=C1CC12CC2.CC(C)=N   Ea = 65 ± 1 kcal/mol, ΔE = 25 ± 1 kcal/mol
  C=C[C@H]1C[C@@H]1CNC(=C)C   Ea = 76 ± 2 kcal/mol, ΔE = -12 ± 1 kcal/mol

* * *

Start: C=C(N)NS[C@H]1O[C@@]1(C)Cl
  CC(=N)N.CC1(Cl)OC1=S   Ea = 40 ± 1 kcal/mol, ΔE = -2 ± 1 kcal/mol
  CC(Cl)(C=S)OCC(=N)N   Ea = 48 ± 1 kcal/mol, ΔE = -21 ± 1 kcal/mol
  C/C(N)=N/S[C@H]1O[C@@]1(C)Cl   Ea = 49 ± 1 kcal/mol, ΔE = -14 ± 1 kcal/mol
  C=C([NH3+])[N-]S[C@H]1O[C@@]1(C)Cl   Ea = 50 ± 1 kcal/mol, ΔE = 34 ± 1 kcal/mol
  C=C(N)NSC(O)C(=C)Cl   Ea = 64 ± 1 kcal/mol, ΔE = -9 ± 1 kcal/mol

* * *

Start: CC[C@](C)(OC)[C@H](S)CS
  C/C=C(/C)C(S)CS.CO   Ea = 67 ± 1 kcal/mol, ΔE = 17 ± 1 kcal/mol
  C=C(CC)C(S)CS.CO   Ea = 68 ± 1 kcal/mol, ΔE = 17 ± 1 kcal/mol
  C/C=C(\C)C(S)CS.CO   Ea = 69 ± 1 kcal/mol, ΔE = 16 ± 1 kcal/mol
  CCC(C)(/C=C/S)OC.S   Ea = 72 ± 1 kcal/mol, ΔE = 19 ± 1 kcal/mol
  C=C(S)C(C)(CC)OC.S   Ea = 73 ± 1 kcal/mol, ΔE = 17 ± 1 kcal/mol
  CCC(C)OC.S=CCS   Ea = 76 ± 1 kcal/mol, ΔE = 23 ± 1 kcal/mol
  CCC(C)(C=S)OC.CS   Ea = 77 ± 1 kcal/mol, ΔE = 23 ± 1 kcal/mol
  C/C=C(\C)OC.SCCS   Ea = 96 ± 2 kcal/mol, ΔE = 20 ± 1 kcal/mol

* * *

Start: O/C=C(/O)CO
  C=C(O)C=O.O   Ea = 36 ± 1 kcal/mol, ΔE = -6 ± 1 kcal/mol
  O=C/C(O)=C/O.[H][H]   Ea = 57 ± 1 kcal/mol, ΔE = 12 ± 1 kcal/mol
  O=C(CO)CO   Ea = 58 ± 1 kcal/mol, ΔE = -13 ± 1 kcal/mol
  O=CC(O)CO   Ea = 64 ± 1 kcal/mol, ΔE = -11 ± 1 kcal/mol
  C=C(O)C(O)O   Ea = 66 ± 1 kcal/mol, ΔE = -10 ± 1 kcal/mol
  OCC1(O)CO1   Ea = 67 ± 1 kcal/mol, ΔE = 6 ± 1 kcal/mol

* * *

Start: C=C(C)/C(C)=N/C=C\C
  C=C(C)C(=C)/N=C\CC   Ea = 46 ± 1 kcal/mol, ΔE = 5 ± 1 kcal/mol
  CC/C=N/C1(C)C=C1C   Ea = 106 ± 1 kcal/mol, ΔE = 34 ± 1 kcal/mol

* * *

Start: CC1CPC1=S.O=C1[C@]23C=C[C@]12O3
  C[C@H]1CP[C@]1([S-])[C@@]12C=CC(=[O+]1)C2=O   Ea = 1 ± 1 kcal/mol, ΔE = -18 ± 2 kcal/mol
  C[C@H]1CP([C@@H]2C=C3O[C@H]2C3=O)C1=S   Ea = 4 ± 1 kcal/mol, ΔE = -31 ± 1 kcal/mol
  CC1=C(S[C@@]2(O)[C@@]34C=C[C@]32O4)PC1   Ea = 26 ± 1 kcal/mol, ΔE = -12 ± 1 kcal/mol